Loss of fluoromethane, calculated reaction energy and barrier (electronic energies, gas phase; products apart; closed-shell steps only; ±2 kJ/mol)

(reaction energy, barrier; kJ/mol)
- C#CC[O+](C)[B-](F)(F)F → C#CCOB(F)F.CF: 130, 276
- COC(C)(F)C(C)=S → CC(=O)C(C)=S.CF: 39, 324
- CCC(N)(O)CF → CCC(N)=O.CF: 6, 338
- CP(C)C(N)(O)CF → CF.CP(C)C(N)=O: -2, 369
- NC(O)(CO)CF → CF.N=C(O)CO: 63, 379
- CC(C)/C(F)=C/N → CC=C=CN.CF: 179, 485